Isomers by computed energy, kcal/mol (gas phase, electronic energies; best shapes found; from a machine-learned potential, ±0.6 kcal/mol)

isomer,energy
C=C/C=C(/Cl)Br,0.0
ClC1=CC(Br)C1,3.9
ClC1C=C(Br)C1,5.0
ClC1(Br)C=CC1,8.3
Cl[C@@]12C[C@@H]1[C@@H]2Br,24.6
Cl[C@@H]1[C@@H]2C[C@]12Br,24.6

isomer,energy
O=C(O)c1oncc1[SiH3],0.0
O=C(O)c1cc([SiH3])no1,3.3
O=C(O)C1C=C2[SiH2]N2O1,57.6

isomer,energy
N=N/C=C1/CCCO1,0.0
NN=C=C1CCCO1,17.2
N=N[C]C1CCCO1,23.1
N=NC#CCCCO,36.1

isomer,energy
CC/N=C/C(C)CC,0.0
CCCC/C=N/CC,1.3
CCN[C@@H]1CC[C@H]1C,10.6